Computed reactions and barriers (gas phase, no zero-point energy; reactants and products apart; closed-shell steps only; machine-learned potential)

c1cc([CH:2]([CH3:1])[C:3]#[N:4])ccn1 → [C-:3]#[NH+:4].c1cc([CH:2]=[CH2:1])ccn1 (fragmentation): broken C1–H5, C2–C3; formed N4–H5; activation energy 95.8 ± 0.7 kcal/mol; energy change 43.2 ± 0.7 kcal/mol

N#C[CH:2]([CH3:1])[CH2:3]C#[N:4] → C(=[CH2:3])=[NH:4].N#C[CH:2]=[CH2:1] (fragmentation): broken C1–H5, C2–C3; formed N4–H5; activation energy 70.1 ± 0.5 kcal/mol; energy change 50.1 ± 0.5 kcal/mol

N#CC(CC#[N:2])[CH3:1] → N#CC1C[C][NH:2][CH2:1]1 (rearrangement): broken C1–H3; formed C1–N2, N2–H3; activation energy 91.9 ± 0.5 kcal/mol; energy change 39.4 ± 0.5 kcal/mol

CC(C#N)[CH2:1]C#[N:2] → CC(C#N)[CH:1]=C=[NH:2] (rearrangement): broken C1–H3; formed N2–H3; activation energy 92.9 ± 0.5 kcal/mol; energy change 26.5 ± 0.5 kcal/mol

N#CC(C[C:2]#[N:3])[CH3:1] → N#CC1C[C:2](=[NH:3])[CH2:1]1 (rearrangement): broken C1–H4; formed C1–C2, N3–H4; activation energy 104.7 ± 0.5 kcal/mol; energy change 21.5 ± 0.5 kcal/mol

C[CH:1](C#N)C[C:2]#[N:3] → C[C:1]1(C#N)C[C:2]1=[NH:3] (rearrangement): broken C1–H4; formed C1–C2, N3–H4; activation energy 107.1 ± 0.5 kcal/mol; energy change 38.1 ± 0.5 kcal/mol

N#CCC([CH3:1])[C:2]#[N:3] → N#CCC1[CH2:1][C:2]1=[NH:3] (rearrangement): broken C1–H4; formed C1–C2, N3–H4; activation energy 115.3 ± 0.5 kcal/mol; energy change 38.7 ± 0.5 kcal/mol

C[C@@H](C(=[CH2:1])[OH:2])[C@H](C)ON → C[C@@H](C([CH3:1])=[O:2])[C@H](C)ON ([1,3] hydrogen shift): broken O2–H3; formed C1–H3; activation energy 59.9 ± 0.7 kcal/mol; energy change -10.1 ± 0.6 kcal/mol

C[C@@H:2](C(O)=[CH2:1])[C@@H:3](ON)[CH3:4] → C/[CH:2]=C(/O)[CH3:1].NO[CH:3]=[CH2:4] (fragmentation): broken C2–C3, C4–H5; formed C1–H5; activation energy 61.3 ± 0.6 kcal/mol; energy change 26.2 ± 0.6 kcal/mol

C=[C:1]([OH:2])[C@@H:3](C)[C@@H](C)ON → C=[C:1]=[O:2].CC(ON)[CH2:3]C (loss of ketene): broken C1–C3, O2–H4; formed C3–H4; activation energy 94.0 ± 0.6 kcal/mol; energy change 18.3 ± 0.6 kcal/mol

Cc1c[cH:5][c:4](C(C#N)C[c:1]2[cH:2]cc[o:3]2)[cH:7][cH:6]1 → CC1=C[C@H:5]2[C@:1]34C[C@H](C#N)[C@@:4]32[C@H:7]2[O:3]C=C[C@@H:2]4[C@@H:6]12 (rearrangement): broken C1–O3; formed C1–C4, C1–C5, C2–C6, O3–C7; activation energy 149.0 ± 1.1 kcal/mol; energy change 52.9 ± 1.1 kcal/mol

CNC1[N:3]=C[NH:4]1.C[SiH2][C:1](F)=[S:2] → CN[C@@H]1[N:3]([S:2][C@@H:1](F)[SiH2]C)C=[N:4]1 (addition): broken N4–H5; formed C1–H5, S2–N3; activation energy 35.3 ± 0.8 kcal/mol; energy change -8.6 ± 0.8 kcal/mol

CNC[C:2](=O)[NH2:3].Cc1nnc[nH:1]1 → CNC[C:2](=O)[n:1]1cnnc1C.[NH3:3] (exchange): broken N1–H4, C2–N3; formed N1–C2, H4–N3; activation energy 48.1 ± 0.8 kcal/mol; energy change 9.3 ± 0.8 kcal/mol